Calculated barriers (electronic energies, gas phase; relative to separate molecules; closed-shell steps only; ±3 kJ/mol)

Reactions of O=C1C(=C=S)C1F
→ O=C(F)C=C=C=S: activation energy 114 kJ/mol
→ O=C1C=C1C(F)=S: activation energy 246 kJ/mol  ([1,3] shift of a group)

Reactions of C=C=C1CP1.N/C=C(\F)PF
→ C=C(C1=PC1)C(F)(CN)PF: activation energy 127 kJ/mol  (addition)

Reactions of CCC(C=N)(CP)NN
→ CC[C@@]1(CP)NN[C@H]1N: activation energy 236 kJ/mol
→ C=C.N/C=C(\CP)NN: activation energy 254 kJ/mol  (loss of ethylene)
→ CCC(CN)(CP)N=N: activation energy 268 kJ/mol

Reactions of C/N=C(N)/C=C(/C)CS
→ CNC(=[NH2+])/C=C(/C)C[S-]: activation energy 38 kJ/mol  ([1,6] hydrogen shift)
→ CNC1(N)C=C(C)CS1: activation energy 93 kJ/mol
→ C[N-]/C(N)=C\C(C)C=[SH+]: activation energy 289 kJ/mol  ([1,2] hydrogen shift)

Reactions of C[BH2-][O+](CCN)COC
→ CBOCCN.COC: activation energy 194 kJ/mol
→ CBOCOC.CCN: activation energy 246 kJ/mol

Reactions of CN1O[C@@H](S)C[C@@H]1N
→ CN(O)C(N)CC=S: activation energy 152 kJ/mol
→ CN1OC=CC1N.S: activation energy 228 kJ/mol  (loss of hydrogen sulfide)
→ C=N[C@@H](N)C[C@@H](O)S: activation energy 241 kJ/mol

Reactions of C=C(CS)CC(C)(N)Cl
→ C=C(N)CC(=C)CS.Cl: activation energy 105 kJ/mol  (loss of hydrogen chloride)
→ C[C@@]1(C[C@@](C)(N)Cl)CS1: activation energy 212 kJ/mol
→ C[C@@]1(C[C@](C)(N)Cl)CS1: activation energy 236 kJ/mol
→ C=C(Cl)CC(=C)CS.N: activation energy 340 kJ/mol  (loss of ammonia)
→ C[C@@]1(Cl)C[C@H](CS)CN1: activation energy 345 kJ/mol

Reactions of CC#CC(=O)SCC
→ CC=C=C=O.CC=S: activation energy 200 kJ/mol
→ C=C.CC#CC(O)=S: activation energy 232 kJ/mol  (loss of ethylene)
→ C=C=C=C(O)SCC: activation energy 260 kJ/mol  ([1,5] hydrogen shift)
→ C=C=C=C=O.CCS: activation energy 278 kJ/mol
→ CC1CCSC1=C=O: activation energy 331 kJ/mol